Easiest reactions found, calculated (electronic energies, gas phase; products apart; closed-shell steps only; from a machine-learned potential, ±3 kJ/mol)

# CCC(N)(F)C(Cl)=C=NO

| product | barrier (kJ/mol) | reaction energy (kJ/mol) |
|---|---|---|
| CCC(=N)C(Cl)=C=NO.F | 172 | 46 |
| C/C=C(\N)C(Cl)=C=NO.F | 197 | 65 |
| CCC(=N)F.ONC#CCl | 236 | 163 |
| CCC(N)(F)/C(Cl)=C/N=O | 249 | -6 |
| CCC(N)(F)/C(Cl)=C\N=O | 250 | -2 |
| C/C=C(/N)F.ONC#CCl | 310 | 207 |
| CC.N=C(F)C(Cl)=C=NO | 454 | 83 |